Lowest calculated barriers found (electronic energies, gas phase; reactants and products apart; closed-shell steps only; machine-learned potential, ±3 kJ/mol)

**CC/C=C/C=N.C[Si](N)(N)P**

| product | barrier (kJ/mol) | reaction energy (kJ/mol) | kind |
|---|---|---|---|
| CCC[C@@H](C=N)N[Si@](C)(N)P | 285 | -55 | addition |

* * *

**CCC1(CS)OCCO1**

| product | barrier (kJ/mol) | reaction energy (kJ/mol) | kind |
|---|---|---|---|
| CCC1(OCCO)CS1 | 184 | 61 |  |
| CC/C(=C\S)OCCO | 280 | 65 |  |
| CC/C(=C/S)OCCO | 281 | 61 |  |
| CC=O.CCC(=O)CS | 353 | 27 | loss of acetaldehyde |
| CC=C1OCCO1.CS | 378 | 103 | loss of methanethiol |

* * *

**OC1=C2NC12Cl**

| product | barrier (kJ/mol) | reaction energy (kJ/mol) | kind |
|---|---|---|---|
| OC#CN[C]Cl | 147 | 0 |  |
| Cl.O=C1C2=C1N2 | 192 | 138 | loss of hydrogen chloride |
| OC1=CN=C1Cl | 197 | -93 |  |
| O=C1[C@@H]2N[C@]12Cl | 242 | -94 | [1,3] hydrogen shift |